Calculated relative energies of isomers, kJ/mol (gas phase, no zero-point energy; best shapes found; machine-learned potential)

CC(COC=O)C(C)(C)O < C[C@H]1CO[C@H](O)OC1(C)C < CC(CO)C(C)(C)OC=O
0, 11 ± 2, 14 ± 2

---

CO/C=C/CCC#CC=O < CO/C=C\CCC=C=C=O < COCC1CCC1=C=C=O < COC[C@H]1[C@@H]2C[C@]12C#CO
0, 8 ± 2, 17 ± 2, 178 ± 2

---

C=C(/C([NH+]=S)=C(\F)[S-])C(C)O < C=C(/C(=N/S)C(F)=S)C(C)O < C=C1C(C)OC2(F)S[SH]=NC12
0, 7 ± 3, 53 ± 3

---

NSCC1CCCCN1 < CCCC1CSNCN1 < C=NC(CCC)CSN
0, 15 ± 3, 66 ± 3

---

CCC1=CC(N)(N)CCC1 < C=C(CC)CCCC(=N)N < CC/C=C(\C=C(N)N)CC < CC[C@H]1CCC[C@]2(N)N[C@H]12 < CCC#CC(N)(N)CCC
0, 34 ± 3, 50 ± 3, 59 ± 3, 151 ± 3

---

C[C@@H]1CC(=O)[C@@](C)(Br)O1 < C=CCC(O)(Br)C(C)=O < C=C1O[C@H](C)C[C@@]1(O)Br < C=C(OC(C)C)C(=O)Br
0, 56 ± 3, 63 ± 3, 79 ± 3